Calculated reaction energies (gas phase, no zero-point energy; relative to separate molecules; products apart, ions in contact; closed-shell steps only)

NC(=O)C[C@@H]1C[C@H]1F
- N=C(O)C[C@@H]1C[C@H]1F: energy change 0.52 ± 0.02 eV
- N/C(O)=C/[C@@H]1C[C@H]1F: energy change 0.93 ± 0.02 eV
- F.NC(=O)CC1=CC1: energy change 1.48 ± 0.02 eV
- F.NC(=O)CC1C=C1: energy change 1.61 ± 0.02 eV
- C=C(N)O.FC1=CC1: energy change 3.33 ± 0.02 eV

* * *

CC[C@@H](OC)[C@H](C)C=N
- CCC(OC)/C(C)=C/N: energy change -0.09 ± 0.03 eV
- C.CCC(=O)C(C)C=N: energy change -0.28 ± 0.03 eV
- C#N.CCC(CC)OC: energy change 0.38 ± 0.03 eV

* * *

OCC1=C(O)C1
- C=C1CC1=O.O: energy change -0.03 ± 0.01 eV
- O=C1C/C1=C\O.[H][H]: energy change 0.67 ± 0.01 eV
- C=C=C(O)CO: energy change -0.87 ± 0.01 eV
- CC(=C=O)CO: energy change -1.82 ± 0.01 eV
- O=C1CC1CO: energy change -0.93 ± 0.01 eV
- C=C1C=C1O.O: energy change 0.49 ± 0.01 eV
- O=C1C=C1CO.[H][H]: energy change 0.68 ± 0.01 eV

* * *

C=NN(C)C(C)(N)C(=C)C
- C/N=N\CC/C(C)=C(\C)N: energy change 0.09 ± 0.03 eV
- C=NN=C.CC(C)=C(C)N: energy change 0.58 ± 0.03 eV
- C=CC.C=NN(C)C(C)=N: energy change 0.36 ± 0.03 eV
- C=NN1CC[C@@H](C)[C@]1(C)N: energy change -0.95 ± 0.03 eV

* * *

CCCC(C)OCC
- C=C.CCCC(C)O: energy change 0.80 ± 0.01 eV
- C.CC/C=C/OCC: energy change 0.84 ± 0.01 eV

* * *

C=C(N)/C(CN)=N/CC
- C=C(N)C(=C)/N=C/C.N: energy change 0.48 ± 0.03 eV
- C=N.CCN=C=C(C)N: energy change 1.67 ± 0.03 eV
- CC/N=C(\CN)C(C)=N: energy change -0.13 ± 0.03 eV
- C=C(N)C1(NCC)CN1: energy change 0.67 ± 0.03 eV
- C/C(N)=C(/CN)N1CC1: energy change 0.92 ± 0.03 eV

* * *

CC(=O)C1=C(P)C1C
- C/C(O)=C1/C(=P)C1C: energy change -0.01 ± 0.02 eV
- C/C=C(/C=P)C(C)=O: energy change -1.21 ± 0.03 eV
- CC(=O)[C@@]12P[C@@H]1[C@H]2C: energy change -0.66 ± 0.02 eV
- CC1=C(P)C/1=C(\C)O: energy change 0.75 ± 0.02 eV
- C=C(O)C1=C(P)C1C: energy change 0.41 ± 0.02 eV
- C.CC(=O)C1=CC1=P: energy change 0.95 ± 0.02 eV

* * *

CSC(C)NN
- C/C=N/N.CS: energy change 0.59 ± 0.02 eV
- C/C=N\N.CS: energy change 0.59 ± 0.02 eV
- CS[C-](C)N[NH3+]: energy change 2.86 ± 0.02 eV
- C=CSC.NN: energy change 1.01 ± 0.02 eV

* * *

C=NC(=C)P(CC)CN
- C=N.C=N/C(C)=P\CC: energy change 0.98 ± 0.03 eV
- C=C.C=N/C(C)=P/CN: energy change 1.26 ± 0.03 eV
- CCP1CNCN=C1C: energy change -0.82 ± 0.03 eV
- C=C1N(C)NCP1CC: energy change 0.31 ± 0.03 eV

* * *

CC(C)(C)C(C=[NH2+])CCl
- CC(C)=CCCl.CC=[NH2+]: energy change 0.37 ± 0.03 eV
- CC(C)CC(C=[NH2+])CCl: energy change -0.03 ± 0.03 eV
- CC1(C)CC(CCl)C[NH2+]1: energy change -0.92 ± 0.03 eV
- CC[C+](C)C(C=N)CCl.[H][H]: energy change 2.87 ± 0.03 eV

* * *

C=C(C)C1=NC1.FCOC[SiH3]
- CC(C)=C1CN1[SiH2]COCF: energy change -1.67 ± 0.03 eV
- CC(C)([SiH2]COCF)C1=NC1: energy change -1.19 ± 0.03 eV
- C/C(CC(F)OC[SiH3])=C1\CN1: energy change -0.85 ± 0.03 eV
- C[C@@H](C[C@@H](F)OC[SiH3])C1=NC1: energy change -1.05 ± 0.03 eV

* * *

C=C(Cl)C1C=N1.CCCPC
- CCCP(C)C[C@@H](Cl)[C@@H]1C=N1: energy change -1.20 ± 0.03 eV